Lowest calculated barriers found (electronic energies, gas phase; products apart)

**C=CC/C(C)=C/NS**
→ C=CCC(=C)C=N.S: ΔE = +5.7 ± 0.6 kcal/mol   barrier 46.9 ± 2.1 kcal/mol
→ C=CCC(C)/C=[NH+]/[S-]: ΔE = +0.8 ± 0.6 kcal/mol   barrier 52.6 ± 0.6 kcal/mol
→ C[C@]12C[C@H]1C[C@H]2NS: ΔE = +10.6 ± 0.6 kcal/mol   barrier 57.8 ± 0.6 kcal/mol
→ C[C@H]1C[C@]1(C)/C=N/S: ΔE = -3.2 ± 0.6 kcal/mol   barrier 60.1 ± 0.6 kcal/mol
→ C=C1CCCC1NS: ΔE = -13.6 ± 0.6 kcal/mol   barrier 65.4 ± 2.1 kcal/mol
→ C[C@H]1C=CC[C@H]1NS: ΔE = -14.8 ± 0.6 kcal/mol   barrier 67.3 ± 0.6 kcal/mol
→ C#C.C=C(C)CNS: ΔE = +40.7 ± 0.6 kcal/mol   barrier 74.9 ± 0.6 kcal/mol
→ C=CC.CC#CNS: ΔE = +41.3 ± 0.6 kcal/mol   barrier 75.7 ± 0.6 kcal/mol